Calculated reaction energies (gas phase, electronic energies; relative to separate molecules; ±0.8 kcal/mol)

C/C(O)=C(\N)Br.C=C1CPC1C

| product | reaction energy (kcal/mol) | kind |
|---|---|---|
| CC(=O)[C@](N)(Br)C[C@@H]1CP[C@H]1C | -41.5 | addition |